Easiest reactions found, calculated (electronic energies, gas phase; products apart, ions in contact; closed-shell steps only)

C=[O+]CBr
→ C1OC[Br+]1: barrier 22.0 ± 0.3 kcal/mol, reaction energy 20.8 ± 0.3 kcal/mol
→ C#[O+].CBr: barrier 40.5 ± 0.3 kcal/mol, reaction energy 21.8 ± 0.3 kcal/mol
→ C/[O+]=C/Br: barrier 44.6 ± 0.3 kcal/mol, reaction energy -9.2 ± 0.3 kcal/mol
→ BrC1=[O+]C1.[H][H]: barrier 74.4 ± 0.3 kcal/mol, reaction energy 46.6 ± 0.3 kcal/mol

* * *

CN[Si@H]1CC[C@H]1C
→ C=C[SiH](CC)NC: barrier 64.8 ± 2.1 kcal/mol, reaction energy -1.0 ± 0.5 kcal/mol
→ C/C=[SiH]/NC.C=C: barrier 65.4 ± 0.5 kcal/mol, reaction energy 51.2 ± 0.5 kcal/mol
→ CCC(C)/[SiH]=N/C: barrier 71.8 ± 0.5 kcal/mol, reaction energy 25.7 ± 0.5 kcal/mol
→ CCCC/[SiH]=N/C: barrier 72.7 ± 0.5 kcal/mol, reaction energy 24.2 ± 0.5 kcal/mol
→ C=N.CC1CC[SiH2]1: barrier 77.8 ± 0.5 kcal/mol, reaction energy 43.2 ± 0.5 kcal/mol

* * *

CC/C(N)=C(\CCl)C(=O)O
→ CCC(=N)C(=C=O)CCl.O: barrier 42.1 ± 0.7 kcal/mol, reaction energy 41.8 ± 0.7 kcal/mol
→ CCC(=N)C(CCl)C(=O)O: barrier 57.2 ± 0.7 kcal/mol, reaction energy 9.2 ± 0.7 kcal/mol
→ NC1(C(CCl)=C(O)O)CC1: barrier 68.8 ± 0.7 kcal/mol, reaction energy 39.5 ± 0.7 kcal/mol
→ CC.N=C=C(CCl)C(=O)O: barrier 103.2 ± 0.7 kcal/mol, reaction energy 37.7 ± 0.7 kcal/mol

* * *

CSN(C=O)CF
→ C=S.O/C=N/CF: barrier 49.6 ± 0.5 kcal/mol, reaction energy 28.1 ± 0.5 kcal/mol
→ C=NSC.O=CF: barrier 58.5 ± 0.5 kcal/mol, reaction energy 21.8 ± 0.5 kcal/mol
→ C=S.O=CNCF: barrier 77.4 ± 0.5 kcal/mol, reaction energy 17.5 ± 0.5 kcal/mol

* * *

C#CC(Cl)(Cl)C(=S)CC
→ CCC1(Cl)SC=C=C1Cl: barrier 39.0 ± 0.6 kcal/mol, reaction energy 13.5 ± 2.1 kcal/mol
→ CCC(=S)C(Cl)=C=CCl: barrier 49.1 ± 2.1 kcal/mol, reaction energy -10.4 ± 0.6 kcal/mol
→ C#CC(Cl)(Cl)/C(S)=C\C: barrier 60.3 ± 0.6 kcal/mol, reaction energy 5.1 ± 0.6 kcal/mol
→ C=C1CCC(=S)C1(Cl)Cl: barrier 78.6 ± 0.6 kcal/mol, reaction energy -36.6 ± 0.6 kcal/mol

* * *

C#COC(CC)CC=C
→ C=C/C=C\CC.C=C=O: barrier 32.3 ± 0.4 kcal/mol, reaction energy -17.8 ± 0.4 kcal/mol
→ C=C=O.C=CC/C=C\C: barrier 33.2 ± 0.4 kcal/mol, reaction energy -13.8 ± 0.4 kcal/mol
→ CC[C@H]1C[C@@H]1CC=C=O: barrier 51.7 ± 0.4 kcal/mol, reaction energy -31.6 ± 0.4 kcal/mol
→ C=CCC1CCC(=C)O1: barrier 74.3 ± 0.4 kcal/mol, reaction energy -42.6 ± 0.4 kcal/mol

* * *

C[BH-](C(C)=N)N(C=[NH2+])C=C=N
→ CB[C@]1(C)NC(=N)C=N[C@H]1N: barrier 35.4 ± 0.8 kcal/mol, reaction energy -12.7 ± 0.8 kcal/mol

* * *

P[C@]12CN[C@H]1C2
→ C=C(P)CC=N: barrier 28.1 ± 2.0 kcal/mol, reaction energy -23.5 ± 0.4 kcal/mol
→ PC1C[C]NC1: barrier 52.8 ± 0.5 kcal/mol, reaction energy -5.0 ± 0.4 kcal/mol
→ P[C@@]12[CH-][C@@H]1[NH2+]C2: barrier 68.6 ± 0.4 kcal/mol, reaction energy 58.0 ± 0.4 kcal/mol
→ CC1(P)C=NC1: barrier 74.7 ± 0.5 kcal/mol, reaction energy -14.4 ± 0.4 kcal/mol

* * *

CCC1=NC(C)(C)CC1
→ C.CCC1=CCC(C)=N1: barrier 77.0 ± 0.6 kcal/mol, reaction energy 18.1 ± 0.6 kcal/mol
→ C/C=C1/CCC(C)(C)N1: barrier 77.2 ± 0.6 kcal/mol, reaction energy 7.8 ± 0.6 kcal/mol
→ C/C=C(/CC)N=C(C)C: barrier 94.2 ± 0.6 kcal/mol, reaction energy 18.2 ± 0.6 kcal/mol
→ CCC1=NC(C)CCC1: barrier 131.6 ± 0.7 kcal/mol, reaction energy 3.7 ± 0.6 kcal/mol

* * *

C#COC(=S)OC=C=C
→ C#CCSC(=O)OC#C: barrier 27.3 ± 0.6 kcal/mol, reaction energy -20.9 ± 0.6 kcal/mol
→ C#COC(=S)C(=C)C=O: barrier 45.8 ± 0.7 kcal/mol, reaction energy -29.6 ± 0.6 kcal/mol

* * *

CCC#CO/C(C)=C(/C)N
→ C=C=C(C)N.CCC=C=O: barrier 43.9 ± 0.7 kcal/mol, reaction energy 2.7 ± 0.7 kcal/mol
→ CCC(=C=O)/C(C)=C(/C)N: barrier 52.4 ± 2.2 kcal/mol, reaction energy -38.8 ± 0.7 kcal/mol
→ C#CCC.CC(=N)C(C)=O: barrier 54.8 ± 0.7 kcal/mol, reaction energy -9.0 ± 0.7 kcal/mol
→ C=C=C(C)N.CCC#CO: barrier 68.2 ± 0.7 kcal/mol, reaction energy 32.3 ± 0.7 kcal/mol

* * *

C[C@]12C[C@](O)(CCN1)S2
→ C=C(C)NCCC(O)=S: barrier 27.6 ± 0.7 kcal/mol, reaction energy 2.1 ± 0.7 kcal/mol
→ CC1(S)CC(=O)CCN1: barrier 34.5 ± 0.7 kcal/mol, reaction energy -10.4 ± 0.7 kcal/mol
→ CC1=NCCC(O)(S)C1: barrier 40.0 ± 0.6 kcal/mol, reaction energy -4.4 ± 0.6 kcal/mol
→ C=C(O)CCNC(C)=S: barrier 40.8 ± 0.7 kcal/mol, reaction energy -0.2 ± 0.7 kcal/mol
→ CC1(C)NCCC(=O)S1: barrier 81.3 ± 0.7 kcal/mol, reaction energy -13.1 ± 0.7 kcal/mol